N#CCC(F)(F)F with 6 partners: lowest calculated barriers found (gas phase, no zero-point energy; relative to separate molecules; closed-shell steps only; from a machine-learned potential, ±0.8 kcal/mol)

- ozone → FC(F)(F)CC1=NOOO1 (barrier 19 kcal/mol, reaction energy -19 kcal/mol)
- cyclopentadiene → FC(F)(F)CC1=N[C@H]2C=C[C@@H]1C2 (barrier 25 kcal/mol, reaction energy -7 kcal/mol)
- 1-methoxybutadiene → COC1C=CCN=C1CC(F)(F)F (barrier 37 kcal/mol, reaction energy -21 kcal/mol)
- pyridine → FC(F)(F)CC1=N[C@H]2C=C[C@@H]1C=N2 (barrier 40 kcal/mol, reaction energy 13 kcal/mol)
- hydroxylamine → N=C(CC(F)(F)F)NO (barrier 49 kcal/mol, reaction energy -15 kcal/mol)
- silane → FC(F)(F)C/C=N/[SiH3] (barrier 52 kcal/mol, reaction energy -23 kcal/mol)